Reactions found by calculation (gas phase, electronic energies; reactants and products apart; from a machine-learned potential)

C=C(N(C)C#[C:2]OC[SiH3])[CH3:1]>>C=C1N(C)[C][CH:2](OC[SiH3])[CH2:1]1
broken C1-H3; formed C1-C2, C2-H3
barrier 192 ± 3 kJ/mol   reaction energy -68 ± 3 kJ/mol


C#CC1=[N:1][CH2:2]C(OC(C)C)=C1>>C#Cc1cc(OC(C)C)[cH:2][nH:1]1
broken C2-H3; formed N1-H3
barrier 165 ± 3 kJ/mol   reaction energy -39 ± 3 kJ/mol


CC/[C:1](CCC[OH:3])=[CH:2]/[SiH3]>>CC[C:1]1([CH2:2][SiH3])CCC[O:3]1
broken O3-H4; formed C1-O3, C2-H4
barrier 200 ± 3 kJ/mol   reaction energy -50 ± 3 kJ/mol

CC/[C:1](CCCO)=[CH:2]/[SiH3:3]>>CC[C:1]1(CCCO)[CH2:2][SiH2:3]1
broken Si3-H4; formed C1-Si3, C2-H4
barrier 287 ± 9 kJ/mol   reaction energy 48 ± 3 kJ/mol

CC/[C:1](CCC[OH:3])=[CH:2]/[SiH3]>>CC[C@@H:1]1CCC[O:3][C@@H:2]1[SiH3]
broken O3-H4; formed C1-H4, C2-O3
barrier 314 ± 3 kJ/mol   reaction energy -27 ± 3 kJ/mol

CC/C(=C/[SiH3:1])[CH2:2][CH2:3]CO>>CCC(C=[SiH2:1])=[CH2:2].OC[CH3:3]
broken Si1-H4, C2-C3; formed C3-H4
barrier 360 ± 9 kJ/mol   reaction energy 158 ± 3 kJ/mol

CC/C(=C/[SiH3])[CH2:1][CH2:2][CH2:3]O>>CC/C(=C/[SiH3])[CH:1]=[CH2:2].O[CH3:3]
broken C1-H4, C2-C3; formed C3-H4
barrier 372 ± 9 kJ/mol   reaction energy 97 ± 3 kJ/mol

CC/C(=C/[SiH3])C[CH2:1][CH2:2][OH:3]>>CCC(=C[SiH3])C[CH3:1].[CH2:2]=[O:3]
broken C1-C2, O3-H4; formed C1-H4
barrier 390 ± 3 kJ/mol   reaction energy 77 ± 3 kJ/mol


C1C2=[CH:1]S[CH:2]=C12.C=C(C)O[SiH3:3]>>C=C(C)O[SiH2:3][CH:1]1S[CH2:2]C2=C1C2
broken Si3-H4; formed C1-Si3, C2-H4
barrier 147 ± 3 kJ/mol   reaction energy -85 ± 3 kJ/mol